Calculated reactions, lowest barriers found (gas phase, electronic energies; relative to separate molecules; products apart, ions in contact; closed-shell steps only; from a machine-learned potential)

# C/C=C(/CC)CCBr

| product | barrier (kcal/mol) | reaction energy (kcal/mol) | kind |
|---|---|---|---|
| Br.C=C/C(=C\C)CC | 57 ± 1 | 18 ± 1 | loss of hydrogen bromide |

# O/C(=C\CC=S)CCl

| product | barrier (kcal/mol) | reaction energy (kcal/mol) | kind |
|---|---|---|---|
| O=C(CCl)[C@H]1C[C@H]1S | 17 ± 1 | -1 ± 1 |  |

# C[C@H]1[C@@H](Br)O[C@]1(C)CC=O

| product | barrier (kcal/mol) | reaction energy (kcal/mol) | kind |
|---|---|---|---|
| Br.C=C(CC=O)C(C)C=O | 47 ± 1 | 10 ± 1 | loss of hydrogen bromide |
| C=CO.CC1=C(C)C(Br)O1 | 63 ± 1 | 38 ± 1 |  |
| C/C=C\Br.CC(=O)CC=O | 73 ± 1 | 10 ± 1 | retro-[2+2] cycloaddition |
| CC1=C[OH+]C1(C)CC=O.[Br-] | 99 ± 1 | 68 ± 1 | loss of bromide |

# C#C[C@@H]1[C@@H]2C[C@H]12.NCB(S)CN

| product | barrier (kcal/mol) | reaction energy (kcal/mol) | kind |
|---|---|---|---|
| NCB(S)C[NH2+]/C=[C-]/[C@@H]1[C@@H]2C[C@H]12 | 39 ± 1 | 32 ± 1 | addition |

# CO[C]CCC(C)=O

| product | barrier (kcal/mol) | reaction energy (kcal/mol) | kind |
|---|---|---|---|
| CO[C@H]1C[C@H]1C(C)=O | 22 ± 1 | -38 ± 1 |  |
| CO/C=C/CC(C)=O | 24 ± 1 | -47 ± 1 | [1,2] hydrogen shift |
| CC(=O)CCC1CO1 | 34 ± 1 | -44 ± 1 |  |
| C=C(O)CC[C]OC | 70 ± 1 | 13 ± 1 | [1,3] hydrogen shift |
| CO[C]C/C=C(/C)O | 76 ± 1 | 8 ± 1 | [1,3] hydrogen shift |

# CC1(O)OC=C(N)O1

| product | barrier (kcal/mol) | reaction energy (kcal/mol) | kind |
|---|---|---|---|
| CC(=O)OCC(N)=O | 22 ± 1 | -34 ± 1 |  |
| CC(=O)OC(N)C=O | 32 ± 1 | -15 ± 1 |  |
| CC(=O)O/C(N)=C\O | 35 ± 1 | -4 ± 1 |  |

# CC1([SiH3])CN1.OC1=C(Br)CO1

| product | barrier (kcal/mol) | reaction energy (kcal/mol) | kind |
|---|---|---|---|
| CC1([SiH2-])C[NH2+]1.O=C1OCC1Br | 11 ± 1 | 10 ± 1 |  |
| C[C@]([SiH3])(CN)[C@]1(Br)COC1=O | 15 ± 1 | -67 ± 1 |  |

# C=CN(N)C(C)C#CC

| product | barrier (kcal/mol) | reaction energy (kcal/mol) | kind |
|---|---|---|---|
| CC=C=C(C)C/C=N/N | 32 ± 1 | -11 ± 1 | [3,3] sigmatropic shift |
| CC=C=C(C)C/C=N\N | 37 ± 1 | -12 ± 1 | [3,3] sigmatropic shift |
| C/C=N\N.C=CC#CC | 51 ± 1 | 11 ± 1 |  |
| C=CN=N.CC=C=CC | 54 ± 1 | 18 ± 1 |  |
| CC1=C(C/C=N\N)C1C | 69 ± 1 | 5 ± 1 |  |
| C=C.CC#C/C(C)=N\N | 77 ± 1 | 8 ± 1 | loss of ethylene |

# C=C[C@H](C)C[C@H](C)[SiH3]

| product | barrier (kcal/mol) | reaction energy (kcal/mol) | kind |
|---|---|---|---|
| C[C@H]1CC[SiH2][C@@H](C)C1 | 53 ± 1 | -28 ± 1 |  |
| C=CC(C)C.C=C[SiH3] | 90 ± 2 | 23 ± 1 |  |
| C[C@@H]1CC([SiH3])C[C@H]1C | 93 ± 1 | -18 ± 1 |  |

# CCS/C=C(/O)Cl

| product | barrier (kcal/mol) | reaction energy (kcal/mol) | kind |
|---|---|---|---|
| CCSC=C=O.Cl | 49 ± 1 | 8 ± 1 | loss of hydrogen chloride |
| C=C.OC(Cl)C=S | 53 ± 1 | 24 ± 1 | loss of ethylene |
| CCSCC(=O)Cl | 55 ± 1 | -18 ± 1 | [1,3] hydrogen shift |
| C=C.O/C(Cl)=C/S | 67 ± 1 | 27 ± 1 | loss of ethylene |

# COBCC(C)(Cl)Br

| product | barrier (kcal/mol) | reaction energy (kcal/mol) | kind |
|---|---|---|---|
| C=C(C)Cl.COBBr | 26 ± 1 | 0 ± 1 |  |
| C=C(C)Br.COBCl | 27 ± 1 | -3 ± 1 |  |
| Br.COB/C=C(\C)Cl | 44 ± 1 | 14 ± 1 | loss of hydrogen bromide |
| COB/C=C(\C)Br.Cl | 50 ± 1 | 13 ± 1 | loss of hydrogen chloride |
| C=C(Br)CBOC.Cl | 53 ± 1 | 18 ± 1 | loss of hydrogen chloride |

# CC(=O)C(O)O.S=C1NC1Br

| product | barrier (kcal/mol) | reaction energy (kcal/mol) | kind |
|---|---|---|---|
| CC(=O)[C@H](O)OC(=S)[C@@H](N)Br | 36 ± 1 | -46 ± 1 |  |